Calculated reactions and barriers (electronic energies, gas phase; products apart; closed-shell steps only; from a machine-learned potential)

O=C(C#CBr)[C:1]1([O:2][F:3])N[CH2:4]1>>O=C(C#CBr)[C:1](N[CH2:4][F:3])=[O:2]
broken C1-C4, O2-F3; formed F3-C4
barrier 18.7 ± 0.7 kcal/mol, ΔE -107.0 ± 0.7 kcal/mol

C[O:1][O:2][CH2:3]C(=O)O>>C[OH:1].O=C(O)[CH:3]=[O:2]
broken O1-O2, C3-H4; formed O1-H4
barrier 41.5 ± 2.0 kcal/mol, ΔE -44.3 ± 0.3 kcal/mol

O=C(O)C[O:3][O:2][CH3:1]>>O=C(O)C[O:3][CH2:1][OH:2]
broken C1-H4, O2-O3; formed C1-O3, O2-H4
barrier 68.8 ± 0.3 kcal/mol, ΔE -62.2 ± 0.3 kcal/mol

COO[CH2:1]C(O)=[O:2]>>COO[CH:1]=C(O)[OH:2]
broken C1-H3; formed O2-H3
barrier 73.9 ± 0.3 kcal/mol, ΔE +21.8 ± 0.3 kcal/mol

COO[CH2:1][C:2](=O)[OH:3]>>COO[CH3:1].O=[C:2]=[O:3]
broken C1-C2, O3-H4; formed C1-H4
barrier 78.5 ± 0.3 kcal/mol, ΔE -6.3 ± 0.3 kcal/mol

CC/C=C/[CH:1]=N\N[PH2:2]>>CC/C=C/[CH2:1]/N=[NH+]\[PH-:2]
broken P2-H3; formed C1-H3
barrier 39.6 ± 0.6 kcal/mol, ΔE +13.5 ± 0.6 kcal/mol

CC/[CH:1]=[CH:2]/C=N\N[PH2:3]>>CC[CH:1]1[CH2:2]C=NN[PH:3]1
broken P3-H4; formed C1-P3, C2-H4
barrier 80.5 ± 0.6 kcal/mol, ΔE -22.8 ± 0.6 kcal/mol

C=C(OC)[O:1][C:2](C)(CC=O)[NH2:3]>>C=C(OC)[OH:1].C[C:2](CC=O)=[NH:3]
broken O1-C2, N3-H4; formed O1-H4
barrier 33.7 ± 0.8 kcal/mol, ΔE +12.9 ± 0.8 kcal/mol

C=C(OC)OC(C)(N)[CH2:1]C=[O:2]>>C=C(OC)OC(C)(N)/[CH:1]=C/[OH:2]
broken C1-H3; formed O2-H3
barrier 68.7 ± 0.8 kcal/mol, ΔE +7.7 ± 0.8 kcal/mol

C=C(OC)O[C:1](CC=O)([CH3:2])[NH2:3]>>C=C(OC)O[C:1](CC=O)=[NH:3].[CH4:2]
broken C1-C2, N3-H4; formed C2-H4
barrier 90.9 ± 2.1 kcal/mol, ΔE +13.9 ± 0.8 kcal/mol

C[CH:1]([OH:2])[CH:3]=C=[N:4]O>>C[CH:1]=[O:2].O[NH:4]C#[CH:3]
broken C1-C3, O2-H5; formed N4-H5
barrier 48.9 ± 0.5 kcal/mol, ΔE +33.1 ± 0.5 kcal/mol

CC(O)[CH:1]=C=N[OH:2]>>CC(O)[CH2:1]C#[N+][O-:2]
broken O2-H3; formed C1-H3
barrier 60.5 ± 0.5 kcal/mol, ΔE -9.6 ± 0.5 kcal/mol

CC(O)C=[C:1]=N[OH:2]>>CC(O)/C=[CH:1]\N=[O:2]
broken O2-H3; formed C1-H3
barrier 62.5 ± 0.5 kcal/mol, ΔE -1.2 ± 0.5 kcal/mol

ON=C=C[CH:2]([CH3:1])[OH:3]>>ON=C=C[CH:2]=[O:3].[CH4:1]
broken C1-C2, O3-H4; formed C1-H4
barrier 91.5 ± 0.5 kcal/mol, ΔE +9.6 ± 0.5 kcal/mol

NO/C(=C/F)[CH:2](C=[CH2:1])[N:3]=[CH2:4]>>NOC(=C/F)/[CH:2]=C/[CH3:1].[N:3]#[CH:4]
broken C2-N3, C4-H5; formed C1-H5
barrier 41.7 ± 0.7 kcal/mol, ΔE -5.9 ± 0.7 kcal/mol

C=C[CH:1](/C(ON)=[CH:4]\F)[N:2]=[CH2:3]>>C=C/[CH:1]=C(\ON)[CH2:4]F.[N:2]#[CH:3]
broken C1-N2, C3-H5; formed C4-H5
barrier 44.6 ± 0.7 kcal/mol, ΔE -7.2 ± 0.7 kcal/mol

C=CC(/C(=C\F)O[NH2:3])[N:1]=[CH2:2]>>C=CC1/C(=C\F)O[NH:3][CH2:2][NH:1]1
broken N3-H4; formed N1-H4, C2-N3
barrier 48.8 ± 2.1 kcal/mol, ΔE -13.5 ± 0.7 kcal/mol